Substituent effects on [R]C1CO1 with methanethiol, calculated (electronic energies, gas phase; relative to separate molecules; lowest routes found; ±0.02 eV)

R = trifluoromethyl: CS.FC(F)(F)C1CO1 → CSCC(O)C(F)(F)F

barrier relative to R = H, reaction energy (eV)
- hydroxy  -0.10  -1.81
- methoxy  -0.04  -1.71
- H  0.00  -1.64
- trifluoromethyl  0.02  -1.64
- methyl  0.04  -1.62
- cyclobutyl  0.06  -1.57
- isopropenyl  0.07  -1.51
- hydroxymethyl  0.14  -1.66
(R = H: 2.15 eV)